Calculated relative energies of isomers, kcal/mol (electronic energies, gas phase; best shapes found; machine-learned potential, ±0.6 kcal/mol)

| isomer | energy |
|---|---|
| C[C@@H]1[C@H](C#N)[C@]1(C)O | 0.0 |
| CC(=O)C(C)C=C=N | 7.0 |
| C=C(O)C(C)C=C=N | 18.9 |
| C=CC(C)(O)C=C=N | 22.9 |